Easiest reactions found, calculated (electronic energies, gas phase; relative to separate molecules; products apart, ions in contact; from a machine-learned potential)

**C/C=N/OC(Br)(Br)OF**
→ C/C=N/OC(F)(Br)OBr: energy change -54.0 ± 0.6 kcal/mol   barrier 16.1 ± 0.8 kcal/mol
→ CC=[N+]=O.O=C(Br)Br.[F-]: energy change 16.8 ± 2.1 kcal/mol   barrier 40.6 ± 2.1 kcal/mol
→ C/C=N\Br.O=C(Br)OF: energy change -17.9 ± 0.6 kcal/mol   barrier 48.3 ± 0.6 kcal/mol
→ CC#N.OC(Br)(Br)OF: energy change -31.0 ± 0.6 kcal/mol   barrier 48.3 ± 0.7 kcal/mol

**C1=C2NC12.C=CCN=C**
→ C=NCC(=C)C1C=CN1: energy change -74.6 ± 0.6 kcal/mol   barrier 18.2 ± 0.6 kcal/mol

**C=C(C)NCC.OC1=NSCC1**
→ CC/N=C(\C)CC1(O)CCSN1: energy change -14.4 ± 0.8 kcal/mol   barrier 23.5 ± 0.9 kcal/mol  (addition)
→ CCNC(C)(C)N1SCC=C1O: energy change -4.1 ± 0.8 kcal/mol   barrier 33.4 ± 0.8 kcal/mol  (addition)